Loss of hydrogen fluoride, calculated barrier and reaction energy (gas phase, no zero-point energy; products apart, ions in contact; closed-shell steps only; from a machine-learned potential, ±0.03 eV)

(barrier, reaction energy; eV)
C[C@]1(NN)NCN[C@]1(O)F | CC1(NN)NCNC1=O.F | 1.36 | -0.02
C[C@@]1(F)[C@@H](Br)CC[C@H]1Cl | CC1=C(Br)CCC1Cl.F | 2.44 | 0.43
CC(F)(C=N)CO | C=C(C=N)CO.F | 2.47 | 0.58
[O-]Cc1ccc(F)cc1 | F.[O-]Cc1cc#ccc1 | 4.18 | 2.80